Loss of hydrogen sulfide, calculated (electronic energies, gas phase; products apart; closed-shell steps only; ±0.6 kcal/mol)

(reaction energy, barrier; kcal/mol)
- C[C@]1(Cl)CNN[C@@]1(C)S → CC1=NNCC1(C)Cl.S: +3, 36
- C=C(N)C(O)(S)OC → C=C(N)C(=O)OC.S: -9, 30
- CC(CO)NCS → C=NC(C)CO.S: +17, 40
- CN/C(S)=C(/C)O → CN=C=C(C)O.S: +36, 67
- CN1/C(=C(/O)S)CCC1(C)C → CN1C(=C=O)CCC1(C)C.S: +22, 55
- C=CON(C)C(N)S → C=CON(C)C=N.S: +11, 32
- CNC#CCCSS → CNC#CCC=S.S: +25, 72
- OCCPS → OCC=P.S: +35, 70
- CC[Si@@H](C)[C@](C)(O)S → CC[SiH](C)C(C)=O.S: +13, 48
- CS/C(=C\OC(N)S)C(=O)Cl → CS/C(=C\OC=N)C(=O)Cl.S: +13, 46